Addition, calculated (gas phase, no zero-point energy; relative to separate molecules; closed-shell steps only; ±4 kJ/mol)

barrier, reaction energy in kJ/mol
- COCNOC.O=CCC#CF → COCN(OC)C(O)CC#CF: 126, -64
- O/C=N/C(O)Br.O=CC(=O)CO → O=CN([C@H](O)Br)[C@H](O)C(=O)CO: -12, -115
- FC1=C2CN2N=C1.O=C1C=CSC1 → F[C@H]1C=NN2C[C@@]12OC1=C=CSC1: 182, 84
- FC(=S)C[SiH3].NC(=O)CCS → N/C(=C/CS)OC(F)(S)C[SiH3]: 144, 67
- C=C(O)CCC.CP1CC1=C=O → CCCC(=O)CC(=O)C1CP1C: 96, -188
- FC1(CCl)C=C1.P/N=C/CS → F[C@]1(CCl)C[C@@H]1[C@H](CS)N=P: 79, -171
- CC/C=N/C.CN1SC([O-])=C=[S+]1 → C/N=C/CCC1SN(C)SC1=O: 109, -234
- C=C=C(O)CP.FC1=CC1Cl → C=C=C(CP)O[C@H]1[C@H](F)[C@@H]1Cl: 205, -153
- C=C1CCC1O.C=C1OC(N)O1 → C=C1CC[C@H]1OC[C@@H]1O[C@@H](N)O1: 319, -34
- CS/C(C)=C\O.S=c1cnoo1 → CS[C@](C)(C=O)[C@H]1NOOC1=S: 136, 11